Computed reactions, easiest found (gas phase, electronic energies; products apart; closed-shell steps only; ±0.6 kcal/mol)

reactant: C=CCC(=N)S(C)=O
product: C=CC=C=N.CSO
barrier: 41.9 kcal/mol
reaction energy: 24.5 kcal/mol

reactant: C=CCC(=N)S(C)=O
product: [CH2-][S+]1OC(C)CC1=N
barrier: 72.7 kcal/mol
reaction energy: 17.5 kcal/mol

reactant: C=CCC(=N)S(C)=O
product: [CH2-][S+]1OCCCC1=N
barrier: 78.6 kcal/mol
reaction energy: 17.6 kcal/mol

* * *

reactant: CC(C)C(=N)Cc1ccc(Cl)cc1
product: CC(C)C#N.Cc1ccc(Cl)cc1
barrier: 95.7 kcal/mol
reaction energy: 5.3 kcal/mol

* * *

reactant: CC#CCC(=N)[N+](=O)[O-]
product: CC#CCC#N.O=NO
barrier: 25.6 kcal/mol
reaction energy: 1.0 kcal/mol

reactant: CC#CCC(=N)[N+](=O)[O-]
product: CC#CCC(=N)ON=O
barrier: 48.3 kcal/mol
reaction energy: -5.9 kcal/mol